Isomers, calculated energies in kcal/mol (electronic energies, gas phase; best shapes found)

isomer,energy
O=CCC(F)CCl,0.0
C=C[C@@H](Cl)[C@H](O)F,4.1 ± 0.5
OCC(F)/C=C\Cl,12.1 ± 0.5
OC[C@H]1[C@H](F)[C@@H]1Cl,25.8 ± 0.5

isomer,energy
N/C=C/CBr,0.0
NC/C=C/Br,8.1 ± 0.3
N[C@H]1C[C@@H]1Br,13.0 ± 0.3
BrCC1CN1,15.7 ± 0.3

isomer,energy
CC(=O)C/C=C\Br,0.0
CC(=O)[C@H]1C[C@@H]1Br,4.3 ± 0.5
C/C(O)=C/C=C\Br,5.4 ± 0.5
C=C(O)C/C=C\Br,11.6 ± 0.5

isomer,energy
N/C=N\C(=O)C(=O)N=C=C=O,0.0
N=CN1C(=O)C(=O)N=C=C1O,14.7 ± 0.8
O=c1nc[nH]n(C#CO)c1=O,23.4 ± 0.8
O=C1C([O-])=NCN=[N+]1C#CO,72.7 ± 0.8